Loss of ammonia: 12 computed examples (gas phase, no zero-point energy; products apart; closed-shell steps only)

(reaction energy, barrier; kJ/mol)
C/C(=C/O)C(N)O>>C/C(C=O)=C\O.N  27 ± 2  124 ± 2
C/C(=C/O)C(N)O>>C/C(C=O)=C/O.N  11 ± 2  146 ± 2
C/C(S)=C(\SN)C(F)CN>>C=C(S)C(=S)C(F)CN.N  52 ± 3  187 ± 3
N[C@H]1NCC[C@]1(O)C(=O)Cl>>N.O=C(Cl)C1(O)C=NCC1  53 ± 3  245 ± 3
CC/C(C)=C(/F)CN>>C=C(F)/C(C)=C\C.N  54 ± 2  263 ± 2
CC/C(C)=C(/F)CN>>C=C(F)/C(C)=C/C.N  44 ± 2  267 ± 2
CC(=C=CO)C1CN(N)CO1>>CC(=C=CO)C1CN=CO1.N  -92 ± 3  281 ± 9
CN(O)C(=N)N>>CN(O)C#N.N  95 ± 2  286 ± 2
CC/N=C(/OC)N(C)N>>C=N/C(=N\CC)OC.N  -35 ± 3  291 ± 3
CCSC(C)C(C)(C)N>>CCSC(C)=C(C)C.N  57 ± 3  291 ± 3
CNC(C)C(C)(C)N>>C=C(C)C(C)NC.N  68 ± 2  323 ± 2
CC(C)[C@H]1N[C@H]1C(N)=O>>CC(C)C1NC1=C=O.N  236 ± 3  349 ± 3